Calculated relative energies of isomers, kcal/mol (electronic energies, gas phase; best shapes found; from a machine-learned potential)

C=C/C=C(/C=O)C(=O)O < C=CC1OC(=O)/C1=C\O < C[C@H]1[C@@H]2OC(=O)[C@]12C=O < C=CC1OC(O)=C1C=O < C/C=C/OC(=O)C#CO
0.0, 22.3 ± 0.4, 29.4 ± 0.4, 36.7 ± 0.4, 49.1 ± 0.4

---

CC(=S)NCC(CO)CCO < C[C@]1(S)NC[C@H](CO)[C@H]1CO < C=N[C@](C)(S)[C@H](CO)CCO < C[C@]1(S)[NH2+]C[C-](CO)[C@H]1CO
0.0, 3.8 ± 0.8, 23.0 ± 0.8, 71.6 ± 0.8